Calculated reaction energies (gas phase, no zero-point energy; relative to separate molecules; products apart, ions in contact)

Reactions of C=COC.FC(F)(F)C1C=CCC1

| product | reaction energy (kJ/mol) | kind |
|---|---|---|
| CO[C@@H](C)[C@H]1C=C(C(F)(F)F)CC1 | -92 ± 4 | addition |
| CO[C@@H](C)[C@@H]1C=CC[C@H]1C(F)(F)F | -96 ± 4 | addition |
| CO[C@@H](C)[C@@H]1C=CC[C@@H]1C(F)(F)F | -83 ± 4 | addition |
| COCCC1C=C(C(F)(F)F)CC1 | -81 ± 4 | addition |
| COCC[C@@H]1C=CC[C@@H]1C(F)(F)F | -75 ± 4 | addition |
| CO[C@@H](C)[C@]1(C(F)(F)F)C=CCC1 | -82 ± 4 | addition |
| CO[C@@H](C)[C@H]1CC=C[C@@H]1C(F)(F)F | -99 ± 4 | addition |


Reactions of CC(C)(C)C1C=CCC1.FB(F)F

| product | reaction energy (kJ/mol) | kind |
|---|---|---|
| CC(C)(C)[C@@H]1CC[C@@H](F)[C@H]1B(F)F | +71 ± 4 |  |


Reactions of C=C(C)C(=N)CSC

| product | reaction energy (kJ/mol) | kind |
|---|---|---|
| C=C(C)C(=C)N.C=S | +120 ± 2 |  |
| CSCC1=C(C)CN1 | +82 ± 2 | ring closure (ring of 4) |
| C=C(C)C#N.CSC | +33 ± 2 |  |
| C=CC.CSCC#N | +51 ± 2 | loss of propene |


Reactions of OC(O)C1=CC1.OP1CCC1

| product | reaction energy (kJ/mol) | kind |
|---|---|---|
| OC(O)[C@@H]1C[C@H]1OP1CCC1 | -169 ± 3 | addition |
| OC(O)C1(OP2CCC2)CC1 | -182 ± 3 | addition |


Reactions of CO[C@@](C)(O)[C@@H](C)[C@H](C)N

| product | reaction energy (kJ/mol) | kind |
|---|---|---|
| CC(=O)[C@@H](C)[C@H](C)N.CO | +47 ± 3 | loss of methanol |
| C.COC(=O)[C@@H](C)[C@H](C)N | -21 ± 3 | loss of methane |


Reactions of NN/C=C(\N)O.Nc1cnccn1

| product | reaction energy (kJ/mol) | kind |
|---|---|---|
| N=C(O)/C=[NH+]/N.NC1=NC=C[N-]C1 | +145 ± 9 | hydrogen transfer between molecules |